Calculated relative energies of isomers, kJ/mol (gas phase, electronic energies; best shapes found; machine-learned potential)

CCC(O)(/C=N/C)[SiH2]F < CC[C@]1(O)[SiH2]N(C)[C@@H]1F < CCC(O)([SiH3])/C(F)=N/C < C=N[C@H](F)[C@@](O)([SiH3])CC
0, 147 ± 3, 187 ± 3, 228 ± 3

---

C1=NC2(CS2)OC1 < C=C(S)/N=C/C=O < O=CC/N=C1/CS1 < O=CC/N=C\C=S
0, 18 ± 2, 40 ± 2, 43 ± 2

---

Br[C@@H]1CS[C@@H]2OCC=C21 < C=C/C(Br)=C/CSC=O < BrC1=CCO[C@H]2SC[C@@H]12 < C=C[C@]1(Br)SC[C@@H]1C=O < C=C/C(Br)=C\COC=S
0, 15 ± 3, 22 ± 3, 55 ± 3, 76 ± 3

---

C[C@H]1CCC(=N)[C@@H]1C < CCC1=NCCC1C < C[C@@H]1[C@@H](C)C(=N)[C@H]1C < C=CC(C)C(=N)CC < CCC1=N[C@H](C)[C@@H]1C < CC[C@]12NC[C@H]1[C@H]2C
0, 10 ± 2, 77 ± 2, 81 ± 2, 97 ± 2, 192 ± 2

---

C[C@H]1CSC(=N)[C@H]1N < C=C(C)C(N)C(N)=S < C=C(C)C(N)C(=N)S < CC1(C)N=C(S)C1N
0, 31 ± 2, 84 ± 2, 103 ± 2

---

C[C@H]1COCN[C@]1(CN)CCl < C[C@@H](CO)[C@]1(CCl)CNCN1 < C=N[C@](CN)(CCl)[C@@H](C)CO
0, 3 ± 3, 34 ± 3

---

CC1=CSC(N)C1 < C/C(=C/S)CC=N < CC(C=S)CC=N < C/C(C=S)=C/CN < CC(C=S)/C=C/N < C[C@]1(C=S)C[C@H]1N
0, 69 ± 2, 76 ± 2, 82 ± 2, 84 ± 2, 104 ± 2

---

CCC1(C)COSNS1 < CCC(C)(O)CSN=S < CCC(C)(CO)SN=S
0, 35 ± 9, 54 ± 9

---

CS/C(C)=C(/O)C(=O)C=N < CS[C@]1(C)C(=O)C(=O)[C@H]1N < CSC(C)(C=N)C(O)=C=O < C=C(SC)C(N)C(O)=C=O
0, 4 ± 3, 67 ± 3, 85 ± 3

---

C#CC=C=NN < NN=C=C1C=C1 < N/N=C1\C2=CC21 < N=NC1=C2CC21
0, 126 ± 2, 147 ± 2, 169 ± 2